Addition, calculated (gas phase, electronic energies; relative to separate molecules; closed-shell steps only; from a machine-learned potential)

(reaction energy; kcal/mol)
Cl.N=Cc1ccc(F)cc1 → N/C=C1/C=CC(F)=CC1Cl: +9.1 ± 0.7
C[Si](C)(C)C=N.N → C[Si](C)(C)C(N)N: -13.4 ± 0.5
C=C(C)C=N.c1cc[nH]c1 → CC(=C=N)CC1C=CNC1: +11.6 ± 0.7
Cc1ccc(C=N)cc1.[N-]=[N+]=N → Cc1ccc(C(N)N=[N+]=[N-])cc1: -13.6 ± 0.8
C=[N+](C)[O-].CC(=O)CC=N → CC(=O)CC(=N)CN(C)O: -25.3 ± 0.7
N=CS.O=CO → OC(O)NC=S: -12.9 ± 0.4
C=CC(=C)OC.N#CC=N → C=CC(C)(/N=C\C#N)OC: -15.9 ± 0.7
C=N.c1ccoc1 → N=CC1C=CCO1: -7.6 ± 0.5
CC1=C2C(=S)C12.CP1=NC=[NH+]C=1[O-] → CP1=NC([C@]2(C)C3=C(S)[C@@H]32)=[NH+]C=1[O-]: -28.7 ± 0.9
C=N.c1cc[nH]c1 → CNC1C=CN=C1: +4.2 ± 0.5